Calculated reaction energies (gas phase, electronic energies; relative to separate molecules; products apart, ions in contact; closed-shell steps only; machine-learned potential)

# ClCC1=NCC1.N#C[C@H]1C[C@H]1F

| product | reaction energy (kcal/mol) | kind |
|---|---|---|
| N=C([C@H]1C[C@H]1F)[C@@]1(CCl)CC=N1 | -9.4 ± 0.8 | addition |
| F[C@@H]1C[C@@H]1/C=N/[C@@]1(CCl)CC=N1 | -6.1 ± 0.8 | addition |
| N=C([C@H]1C[C@H]1F)N1CC=C1CCl | -4.3 ± 0.8 | addition |

* * *

# C#N.CC(C)(C)COO

| product | reaction energy (kcal/mol) | kind |
|---|---|---|
| CC(C)(C)COOC=N | -13.2 ± 0.6 | addition |

* * *

# C=C1CC(C)(C)[C@H](N)[C@H](Cl)O1

| product | reaction energy (kcal/mol) | kind |
|---|---|---|
| C=C1CC(C)(C)C([NH3+])[C]O1.[Cl-] | 58.4 ± 0.8 | loss of chloride |
| CC(=O)CC(C)(C)/C(N)=C\Cl | 1.3 ± 0.8 |  |
| CC1(C)C[C@@]2(C)N[C@@H]1[C@H](Cl)O2 | -14.4 ± 0.8 |  |
| C=C=CC(C)(C)[C@H](N)[C@@H](O)Cl | 28.9 ± 0.8 |  |
| C=C(CC(C)(C)C=N)[OH+][CH-]Cl | 86.8 ± 0.8 |  |
| C=CCC(C)(C)C(N)C(=O)Cl | -0.7 ± 0.8 |  |
| C[C@@]12C[C@@](C)(C1)[C@H](N)[C@H](Cl)O2 | 7.1 ± 0.8 |  |

* * *

# CCC(=O)CC(N)(Cl)OC

| product | reaction energy (kcal/mol) | kind |
|---|---|---|
| CCC(=O)CC(=N)OC.Cl | 8.8 ± 0.7 | loss of hydrogen chloride |
| C=C(O)CC.COC(=N)Cl | 26.4 ± 0.7 |  |
| CCC(=O)CC(N)=O.CCl | -9.4 ± 0.7 | loss of chloromethane |
| CCC(=O)CC(=N)Cl.CO | 18.5 ± 0.7 | loss of methanol |
| CCC(=O)/C=C(/N)Cl.CO | 22.8 ± 0.7 | loss of methanol |
| CC[C@]1(O)CO[C@](N)(Cl)C1 | -6.0 ± 0.7 |  |

* * *

# C/C=C/C=C\CO

| product | reaction energy (kcal/mol) | kind |
|---|---|---|
| CC/C=C\C=C\O | -3.5 ± 0.3 | [1,5] hydrogen shift |
| C[C@H]1C=C[C@H]1CO | 12.0 ± 0.3 | ring closure (ring of 4) |
| C/C=C/CC1CO1 | 13.3 ± 0.3 |  |
| C[C@H]1C=C[C@@H](O)C1 | -15.6 ± 0.3 |  |

* * *

# C=CC=C.CCOO

| product | reaction energy (kcal/mol) | kind |
|---|---|---|
| C=CC(C)OOCC | -18.2 ± 0.3 | addition |
| C=CCCOOCC | -15.0 ± 0.3 | addition |

* * *

# CCC(/C=C(/C)Cl)CO

| product | reaction energy (kcal/mol) | kind |
|---|---|---|
| C=O.CC/C=C/C(C)Cl | 20.2 ± 0.6 | loss of formaldehyde |
| C=O.CC/C=C\C(C)Cl | 21.6 ± 0.6 | loss of formaldehyde |
| C=C.CC(Cl)/C=C/CO | 28.4 ± 0.6 | loss of ethylene |
| C=C.CC(Cl)/C=C\CO | 30.0 ± 0.6 | loss of ethylene |
| C=C=CC(CC)CO.Cl | 32.5 ± 0.6 | loss of hydrogen chloride |
| CC[C@H]1CO[C@@](C)(Cl)C1 | -15.5 ± 0.6 |  |
| C=O.CCC/C=C(/C)Cl | 19.2 ± 0.6 | loss of formaldehyde |
| CCCC(O)/C=C(/C)Cl | -0.4 ± 0.6 |  |

* * *

# CCSC=C=S

| product | reaction energy (kcal/mol) | kind |
|---|---|---|
| C/C=[S+]/C=C/[S-] | 18.6 ± 0.4 | [1,4] hydrogen shift |
| C#CS.CC=S | 37.3 ± 0.4 |  |
| C=C.S=CC=S | 23.4 ± 0.4 | loss of ethylene |
| [S-]C1C=[S+]CC1 | 23.6 ± 2.0 |  |

* * *

# CSC(=S)C(=O)C1=CC1

| product | reaction energy (kcal/mol) | kind |
|---|---|---|
| C=[S+]/C([S-])=C(\O)C1=CC1 | 44.8 ± 2.1 | [1,5] hydrogen shift |
| C=S.OC(=C=S)C1=CC1 | 47.9 ± 0.6 |  |

* * *

# CC#CC(C)C.Nc1ncsc(=O)n1

| product | reaction energy (kcal/mol) | kind |
|---|---|---|
| C/C(=C\C(C)C)n1c(=N)ncsc1=O | -22.9 ± 1.0 | addition |
| CC(C)C#CCN1C(=O)SCN=C1N | -9.2 ± 1.0 | addition |

* * *

# COO.[SiH4]

| product | reaction energy (kcal/mol) | kind |
|---|---|---|
| CO.O[SiH3] | -95.0 ± 0.3 |  |
| COO[SiH3].[H][H] | -15.5 ± 0.3 |  |

* * *

# CN/C=C/C(C)S

| product | reaction energy (kcal/mol) | kind |
|---|---|---|
| C=C/C=C/NC.S | 17.5 ± 0.5 | loss of hydrogen sulfide |
| CNC[C@H]1S[C@@H]1C | 0.8 ± 0.5 |  |
| C/N=C/CC(C)S | -2.8 ± 0.5 | [1,3] hydrogen shift |
| C[CH-][SH+]/C=C/NC | 61.9 ± 0.5 | [1,2] shift of a group |